Isomers, calculated energies in kcal/mol (gas phase, electronic energies; best shapes found; ±0.6 kcal/mol)

isomer,energy
CC(C)[C@H]1NC[C@@H](N)S1,0.0
CC(C)C(S)/N=C/CN,15.2
CC(C)C(S)N/C=C/N,16.9
CC(C)C([S-])/[NH+]=C/CN,35.3
CC(C)C([S-])[NH2+]/C=C/N,37.9

isomer,energy
C[C@H]1N[Si@H](N)O[C@@H]1C,0.0
CC(=N)[C@H](C)[Si@H](N)O,13.9
C[C@H]1O[SiH2]N[C@]1(C)N,31.1
CC(=N)C(C)O[SiH2]N,33.6
C/C(N)=C(/C)O[SiH2]N,37.7
C[C@]1(N)C[C@@H]1O[SiH2]N,50.7

isomer,energy
O=CCOCC(=O)O,0.0
OC1(O)COC=CO1,7.6
O=C(O)CO/C=C/O,9.2
OC1=COCC(O)O1,14.8
O=CCOC=C(O)O,25.2

isomer,energy
CSN1COCC(C)C1,0.0
CSN1COCC1(C)C,1.9
C=C(C)COCNSC,14.7
[CH]N(SC)C(C)(C)CO,41.4

isomer,energy
C=CC(C)C(=N)CCN,0.0
CC1(C(=N)CCN)CC1,3.2
CC1(/C(N)=C/CN)CC1,5.6

isomer,energy
FCB1NCCO1,0.0
C[C@H]1NB[C@H](F)O1,28.3
FC1BNCCO1,36.3
O=CCNBCF,38.0
C=CNBC(O)F,38.4
O=CBNCCF,42.3
F[BH-]1C=[O+]CCN1,47.5
FC1[BH2-][NH+]=CCO1,60.1